Calculated reaction path (gas phase, electronic energies; ±3 kJ/mol)

COC(C)/C(=C/O)N1CO1 → COC(C)/C(C=O)=N/CO

Start (Å)
C -1.32 2.28 0.79
O -1.63 1.10 0.08
C -0.85 -0.01 0.47
C -1.61 -1.25 0.06
C 0.54 0.03 -0.15
C 0.85 0.82 -1.17
O 2.05 0.97 -1.79
N 1.42 -0.85 0.58
C 1.82 -2.02 -0.14
O 2.76 -0.98 -0.10
H -1.49 2.14 1.86
H -1.98 3.06 0.42
H -0.28 2.58 0.64
H -0.72 0.00 1.56
H -2.58 -1.28 0.57
H -1.77 -1.25 -1.01
H -1.06 -2.15 0.34
H 0.08 1.46 -1.58
H 2.66 0.34 -1.38
H 2.06 -2.89 0.46
H 1.36 -2.20 -1.11

Saddle point (Å), 17 kJ/mol above the start
C -1.03 2.30 0.78
O -1.63 1.17 0.19
C -0.98 -0.04 0.54
C -1.96 -1.17 0.24
C 0.34 -0.23 -0.20
C 0.61 0.48 -1.33
O 1.82 0.65 -1.84
N 1.19 -1.08 0.46
C 2.19 -1.77 -0.28
O 2.92 -0.65 0.11
H -1.06 2.23 1.87
H -1.61 3.17 0.46
H 0.01 2.42 0.46
H -0.74 -0.04 1.61
H -2.87 -1.03 0.82
H -2.20 -1.17 -0.82
H -1.50 -2.12 0.50
H -0.16 1.08 -1.79
H 2.47 0.26 -1.20
H 2.50 -2.70 0.19
H 2.02 -1.86 -1.36

Product (Å), -207 kJ/mol from the start
C -0.66 2.16 1.04
O -1.47 1.26 0.30
C -1.13 -0.09 0.53
C -2.25 -0.95 -0.01
C 0.19 -0.40 -0.14
C 0.33 0.21 -1.52
O 1.38 0.55 -2.01
N 1.05 -1.13 0.45
C 2.33 -1.43 -0.21
O 3.22 -0.36 -0.13
H -0.78 1.99 2.11
H -0.98 3.16 0.79
H 0.40 2.05 0.79
H -1.00 -0.28 1.60
H -3.18 -0.69 0.49
H -2.39 -0.78 -1.08
H -2.04 -2.00 0.16
H -0.61 0.34 -2.07
H 2.93 0.28 -0.79
H 2.78 -2.25 0.34
H 2.16 -1.74 -1.24

Changing bonds at start, saddle and product (Å; atoms numbered as listed): O7-H19 0.97, 0.99, 1.99; N8-O10 1.51, 1.82, 2.37; O10-H19 1.85, 1.66, 0.96